Calculated relative energies of isomers, kcal/mol (gas phase, electronic energies; best shapes found)

| isomer | energy |
|---|---|
| C[C@@H]1CNCO[C@@H](Cl)[C@@H]1Cl | 0 |
| C[C@@H]1CNCO[C@H](Cl)[C@H]1Cl | 4 ± 1 |
| CC(CNCO)/C(Cl)=C/Cl | 14 ± 1 |

| isomer | energy |
|---|---|
| NC1COCN1C=O | 0 |
| C=C(N)N(C=O)CO | 2 ± 1 |
| COCN(C=N)C=O | 8 ± 1 |
| C=NC(N)COC=O | 11 ± 1 |
| N=CCOCNC=O | 12 ± 1 |
| N=CCOC/N=C/O | 23 ± 1 |
| O[C@@H]1N[C@H]2COCN12 | 28 ± 1 |
| [NH3+]C1[CH-]OCN1C=O | 69 ± 1 |

| isomer | energy |
|---|---|
| O=C=NP1C=CCC1 | 0 |
| O=C=NC1C=PCC1 | 17 ± 1 |
| N#COP1C=CCC1 | 21 ± 1 |

| isomer | energy |
|---|---|
| C[C@@H]1CC[C@@H](O)C1=O | 0 |
| CC1=C(O)C(O)CC1 | 8 ± 1 |
| CC1CCC(O)=C1O | 10 ± 1 |
| CCC(C)C(=O)C=O | 12 ± 1 |
| CC(C=O)CCC=O | 14 ± 1 |
| C[C@@H]1CC[C@H]2O[C@@]12O | 18 ± 1 |
| C=CCCC(O)C=O | 24 ± 1 |

| isomer | energy |
|---|---|
| C/C(=C\S)C(F)F | 0 |
| CCC(F)(F)C=S | 2 ± 1 |
| C=CC(F)(F)CS | 3 ± 1 |
| C/C=C(/F)C(F)S | 12 ± 1 |
| C[C@@H]1[C@@H](S)C1(F)F | 16 ± 1 |
| C[C@@H]1[C@H](F)[C@@]1(F)S | 23 ± 1 |

| isomer | energy |
|---|---|
| N=C1CCN=CN1 | 0 |
| NC1=NC=NCC1 | 1 ± 1 |
| N=C1CCNC=N1 | 2 ± 1 |
| NC1=CCNC=N1 | 9 ± 1 |
| CC1(N)C=NC=N1 | 12 ± 1 |
| NC1CC=NC=N1 | 16 ± 1 |
| CC/N=C\N=C=N | 25 ± 1 |
| NC1=N[CH-][NH+]=CC1 | 30 ± 1 |
| C=N/C=N\C(=C)N | 36 ± 1 |

| isomer | energy |
|---|---|
| C/C(N)=N/SCCO | 0 |
| CC1(N)NSCCO1 | 3 ± 1 |
| CC(=N)NSCCO | 3 ± 1 |
| CC(=N)OCCSN | 7 ± 1 |
| C=CSNC(C)(N)O | 12 ± 1 |
| C=C(N)OCCSN | 19 ± 1 |

| isomer | energy |
|---|---|
| CC1(/N=C/N)CCO[SiH2]1 | 0 |
| C=C(O)[SiH2]/C(C)=N/CN | 46 ± 1 |
| CC1(CC=O)[SiH2]N1CN | 48 ± 1 |
| C[C@@]12C[C@@H](ON1CN)[SiH2]2 | 87 ± 1 |
| CC12CC(O[NH+]1CN)[SiH-]2 | 119 ± 1 |
| CC1=[N+](CN)OC([SiH2-])C1 | 125 ± 2 |

| isomer | energy |
|---|---|
| C[C@@H]1CCN[C@@H](Cl)[C@@]1(S)N=O | 0 |
| C=CCCNC(Cl)/C(S)=N/O | 4 ± 1 |
| CC(CC/[NH+]=C\Cl)/C([S-])=N/O | 9 ± 1 |
| C[C@@H]1CC[NH+]=C(Cl)[C@@]1(S)N[O-] | 34 ± 2 |

| isomer | energy |
|---|---|
| CC1=CNC(N)C=C1 | 0 |
| CC1=CC(CN)N=C1 | 1 ± 1 |
| C/C(C=N)=C/C=C/N | 10 ± 1 |
| CC(=C=N)/C=C\CN | 29 ± 1 |
| C/C(C=C=CN)=C/N | 29 ± 1 |